Calculated reaction energies (gas phase, electronic energies; products apart; machine-learned potential, ±0.5 kcal/mol)

From S[C@@H]1CO[C@@H](Br)N1
- [S-][C@@H]1CO[C@@H](Br)[NH2+]1: ΔE 28 kcal/mol
- BrC1N=CCO1.S: ΔE 16 kcal/mol
- OCC(S)/N=C/Br: ΔE 10 kcal/mol